Calculated barriers (gas phase, no zero-point energy; relative to separate molecules; from a machine-learned potential)

reaction, barrier (kcal/mol)
C#[N+][O-].CSCO >> CSCO/C=N\O  27 ± 1
C#[N+][O-].CSCO >> C#N.CS(=O)CO  49 ± 1
C#[N+][O-].CSCO >> C=S.CO/N=C\O  73 ± 1
C#[N+][O-].CSCO >> C#[N+]OCO.C[S-]  85 ± 2
C#[N+][O-].OCS >> OCS/C=N\O  20 ± 1
C#[N+][O-].OCS >> O/N=C\OCS  28 ± 1
C#[N+][O-].OCS >> C#N.O=[SH]CO  44 ± 1
C#[N+][O-].OCS >> C=[N+]([O-])OCS  58 ± 1
C#[N+][O-].COCO >> C=O.CO/C=N\O  21 ± 1
C#[N+][O-].COCO >> [CH]N(O)C(O)OC  86 ± 1
C#[N+][O-].COCO >> CO/N=C\OCO  90 ± 1
C#[N+][O-].OC[SiH3] >> C=NO[SiH2]CO  19 ± 1
C#[N+][O-].OC[SiH3] >> O/N=C\OC[SiH3]  25 ± 1
C#[N+][O-].OC[SiH3] >> OC/C=N\O[SiH3]  39 ± 1
C#[N+][O-].OC[SiH3] >> OC[SiH3].[C-]#[N+]O  40 ± 1
C#[N+][O-].OC[SiH3] >> O/N=C\C(O)[SiH3]  43 ± 1
C#[N+][O-].OCC1CC1 >> O/N=C\OCC1CC1  26 ± 1
C#[N+][O-].OCC1CC1 >> OCC1CC1.[C-]#[N+]O  40 ± 1
C#[N+][O-].OCO >> C=O.O/C=N\O  24 ± 1
C#[N+][O-].OCO >> OCO/C=N\O  29 ± 1
C#[N+][O-].OCO >> O/N=C\C(O)O  54 ± 1
N#CCCO.c1ccoc1 >> OCCC1=N[C@H]2C=C[C@@H]1O2  36 ± 1
N#CCCO.c1ccoc1 >> N#CCCOC1CC=CO1  54 ± 1
N#CCCO.c1ccoc1 >> N#CCCOC1C=CCO1  57 ± 1
N#CCCO.c1ccoc1 >> N#C[C@H](CO)[C@H]1C=CCO1  60 ± 1
N#CCCO.c1ccoc1 >> N#CC[C@H](O)[C@@H]1C=CCO1  64 ± 1
C=C(C)CO.c1ccoc1 >> C[C@]1(CO)C[C@H]2C=C[C@@H]1O2  26 ± 1
C=C(C)CO.c1ccoc1 >> C/C(=C\O)CC1CC=CO1  42 ± 1
C=C(C)CO.c1ccoc1 >> C/C(=C\O)CC1C=COC1  45 ± 1
C=C(C)CO.c1ccoc1 >> C=C(C)COC1C=CCO1  58 ± 1
OCc1ccc(Cl)cc1.c1ccoc1 >> OCC1=C[C@H]2C(Cl)=C[C@@H]1[C@@H]1OC=C[C@@H]12  39 ± 1
OCc1ccc(Cl)cc1.c1ccoc1 >> OCC1=C[C@H]2C(Cl)=C[C@@H]1[C@H]1C=CO[C@H]12  40 ± 1
OCc1ccc(Cl)cc1.c1ccoc1 >> OC[C@]12C=CC(Cl)=C[C@H]1[C@@H]1C=C[C@H]2O1  41 ± 1
OCc1ccc(Cl)cc1.c1ccoc1 >> OC[C@@]12C=C[C@@](Cl)(C=C1)[C@H]1OC=C[C@H]12  41 ± 1
OCc1ccc(Cl)cc1.c1ccoc1 >> O/C=C1\C=CC(Cl)=C[C@H]1[C@H]1CC=CO1  54 ± 1
OCc1ccco1.c1ccoc1 >> OC[C@]12C=C[C@H](O1)[C@H]1OC=C[C@H]12  30 ± 1
OCc1ccco1.c1ccoc1 >> OCC1(c2ccco2)C=CCO1  50 ± 1
OCc1ccco1.c1ccoc1 >> C1=CC(OCc2ccco2)CO1  58 ± 1
OCc1ccco1.c1ccoc1 >> OCC1=CC[C@H]([C@H]2[C]OC=C2)O1  92 ± 1
OCc1ccco1.c1ccoc1 >> OCc1occc1C1CC=CO1  98 ± 1
OCOc1ccccc1.c1ccoc1 >> OCOC1=C[C@H]2C=C[C@@H]1[C@H]1OC=C[C@@H]21  43 ± 1
OCOc1ccccc1.c1ccoc1 >> OCOC1=CC(c2ccoc2)C=CC1  66 ± 1
OC[SiH3].c1ccoc1 >> OC[SiH2]C1C=CCO1  37 ± 1
OC[SiH3].c1ccoc1 >> [SiH3]COC1CC=CO1  54 ± 1
OC[SiH3].c1ccoc1 >> [SiH3]COC1C=COC1  54 ± 1
OC[SiH3].c1ccoc1 >> [SiH3]COC1C=CCO1  57 ± 1
OC[SiH3].c1ccoc1 >> O[C@H]([SiH3])[C@H]1C=COC1  58 ± 2